Computed activation energies (electronic energies, gas phase; relative to separate molecules; closed-shell steps only; machine-learned potential)

COC[C:1]1=C(C=C=[NH:2])NCS1 → COC[CH:1]1SCN/C1=C/C#[N:2] ([1,5] hydrogen shift): broken N2-H3; formed C1-H3; activation energy 1.79 ± 0.04 eV

N=[C:3]=CC1=[C:2](CO[CH3:1])SCN1 → N=[C:3]1C=C2NCS[CH:2]2CO[CH2:1]1 (rearrangement): broken C1-H4; formed C1-C3, C2-H4; activation energy 2.94 ± 0.03 eV

C[O:1][CH2:2]C1=C(C=C=N)[NH:3]CS1 → C[OH:1].N=C=CC1=[N:3]CSC1=[CH2:2] (loss of methanol): broken O1-C2, N3-H4; formed O1-H4; activation energy 3.00 ± 0.03 eV

COCC1=[C:1](C=C=N)[NH:2][CH2:3][S:4]1 → COCC([CH:1](C=C=N)[N:2]=[CH2:3])=[S:4] (rearrangement): broken N2-H5, C3-S4; formed C1-H5; activation energy 3.32 ± 0.09 eV

CO[CH2:1][C:2]1=C(C=[C:3]=N)NCS1 → CO[C@H:1]1[C@H:2]2SCNC2=C[C:3]1=N (rearrangement): broken C1-H4; formed C1-C3, C2-H4; activation energy 3.49 ± 0.03 eV


CC(O)[CH:2]=C=[NH:3].Cl[C@H]1[C@@H](Br)[C@H:1]1Br → C[C@H](O)[C@@H:2]([C][NH2:3])[C@@:1]1(Br)[C@H](Br)[C@@H]1Cl (addition): broken C1-H4; formed C1-C2, H4-N3; activation energy 2.49 ± 0.04 eV